C#CC#C with 8 partners: lowest calculated barriers found (electronic energies, gas phase; relative to separate molecules)

| partner | products | barrier (kJ/mol) | reaction energy (kJ/mol) |
|---|---|---|---|
| cyclopentadiene | C#CC1=C[C@@H]2C=C[C@H]1C2 | 83 ± 2 | -139 ± 2 |
| methylenetrimethylphosphorane | C#CC1=CP(C)(C)(C)C1 | 85 ± 3 | -110 ± 3 |
| ammonia | C#C/[C-]=C\[NH3+] | 129 ± 2 | +128 ± 2 |
| formic acid | C#CC(=C)OC=O | 149 ± 1 | -94 ± 1 |
| pyrrole | C1=C=C[C@@H]2NC=C[C@@H]2C=1 | 181 ± 3 | +71 ± 3 |
| hydrogen sulfide | C=C=C=CS | 184 ± 2 | -107 ± 1 |
| hydrogen chloride | C=C=C=CCl | 184 ± 2 | -81 ± 1 |
| water | C#C/C=C/O | 218 ± 1 | -117 ± 1 |